Calculated reactions, lowest barriers found (gas phase, no zero-point energy; relative to separate molecules; products apart, ions in contact; machine-learned potential)

BrC1=NOCN1.CC1SC=NS1
- C[C@@H]1SN[C@@H](N2OCN=C2Br)S1: activation energy 25.1 ± 0.8 kcal/mol, energy change -5.6 ± 0.9 kcal/mol  (addition)
- C[C@@H]1SN[C@@H](N2CON=C2Br)S1: activation energy 41.9 ± 0.8 kcal/mol, energy change -7.1 ± 0.8 kcal/mol  (addition)
O=C1CC(O)ON1
- O=CCC(=O)[NH2+][O-]: activation energy 39.5 ± 0.5 kcal/mol, energy change 33.2 ± 0.5 kcal/mol
- O=CCC(=O)NO: activation energy 43.2 ± 0.5 kcal/mol, energy change 2.3 ± 0.5 kcal/mol
- OC1=NOC(O)C1: activation energy 53.6 ± 0.5 kcal/mol, energy change 2.1 ± 0.5 kcal/mol  ([1,3] hydrogen shift)
- O.O=c1cco[nH]1: activation energy 59.7 ± 0.5 kcal/mol, energy change 8.8 ± 0.5 kcal/mol  (loss of water)
- C=C(O)NOC=O: activation energy 65.0 ± 0.5 kcal/mol, energy change 14.1 ± 0.5 kcal/mol
- C=C1NO1.O=CO: activation energy 73.8 ± 0.5 kcal/mol, energy change 46.8 ± 0.5 kcal/mol  (loss of formic acid)
- OC1=CC(O)ON1: activation energy 78.0 ± 0.5 kcal/mol, energy change 19.9 ± 0.5 kcal/mol  ([1,3] hydrogen shift)
CC1=CC(O)=C=NC1=S
- CC(=C=S)/C=C(/O)C#N: activation energy 9.2 ± 2.1 kcal/mol, energy change -22.5 ± 2.1 kcal/mol  (ring opening)
- CC1=CC(=O)C=NC1=S: activation energy 30.8 ± 2.2 kcal/mol, energy change -41.6 ± 2.1 kcal/mol  ([1,3] hydrogen shift)
- CC1=CC(=O)C2=NC12S: activation energy 49.1 ± 2.1 kcal/mol, energy change 11.5 ± 2.1 kcal/mol
COC12C[S+]3[C-](CN1)C32
- CO[C@@]12CS[C@@H]1C=CN2: activation energy 15.6 ± 0.6 kcal/mol, energy change -55.4 ± 0.6 kcal/mol
- C=C(OC)[C@@H]1S[C@@]12CN2: activation energy 39.5 ± 2.1 kcal/mol, energy change -22.1 ± 0.6 kcal/mol
- C=C1NCC2=[S+]C12.C[O-]: activation energy 40.6 ± 2.1 kcal/mol, energy change 39.2 ± 2.1 kcal/mol  (loss of methoxide)
CC1ON=CNO1
- CC=O.N=CN=O: activation energy 31.3 ± 0.5 kcal/mol, energy change 4.7 ± 0.5 kcal/mol  (retro-[4+2] cycloaddition)
- CC(=O)ONC=N: activation energy 55.1 ± 0.6 kcal/mol, energy change -45.4 ± 0.5 kcal/mol
- C=CO/N=C\NO: activation energy 62.6 ± 0.6 kcal/mol, energy change 19.2 ± 0.5 kcal/mol
- CC1ON[C]NO1: activation energy 63.1 ± 0.5 kcal/mol, energy change 21.8 ± 0.5 kcal/mol  ([1,2] hydrogen shift)
- C=CON/C=N\O: activation energy 74.3 ± 0.5 kcal/mol, energy change 18.0 ± 0.5 kcal/mol
CC(C)=C(F)/N=C(\Br)CO
- C=C(C)/C(F)=N\C(Br)CO: activation energy 39.4 ± 0.8 kcal/mol, energy change 0.4 ± 0.7 kcal/mol  ([1,5] hydrogen shift)
- Br.CC1=C(F)N=C(CO)C1: activation energy 53.9 ± 0.7 kcal/mol, energy change 3.2 ± 0.7 kcal/mol  (loss of hydrogen bromide)
- CC(C)=C(F)N/C(Br)=C/O: activation energy 69.2 ± 0.7 kcal/mol, energy change 4.8 ± 0.7 kcal/mol  ([1,3] hydrogen shift)
- C[C@@H]1C[C@]1(F)/N=C(\Br)CO: activation energy 77.4 ± 0.7 kcal/mol, energy change 12.9 ± 0.7 kcal/mol